Computed reactions and barriers (electronic energies, gas phase; products apart; ±0.4 kcal/mol)

reactant: CNC1=C2[CH2:1][B:2]2[NH:3][O:4]1
product: CNC(C(=[CH2:1])[B:2]=[NH:3])=[O:4]
bonds: broken C1–B2, N3–O4
barrier: 7.8 kcal/mol
reaction energy: -104.4 kcal/mol

reactant: C[NH:1][C:2]1=C2CB2N[O:3]1
product: C[N:1]=[C:2]=C1CB1N[OH:3]
bonds: broken N1–H4, C2–O3; formed O3–H4
barrier: 23.1 kcal/mol
reaction energy: -17.8 kcal/mol

---

reactant: CO[C:1][CH2:2]CCl
product: CO/[CH:1]=[CH:2]/CCl
bonds: broken C2–H3; formed C1–H3
barrier: 23.3 kcal/mol
reaction energy: -49.0 kcal/mol

reactant: CO[C:1]C[CH2:2]Cl
product: CO[C@H:1]1C[C@H:2]1Cl
bonds: broken C2–H3; formed C1–C2, C1–H3
barrier: 28.9 kcal/mol
reaction energy: -35.1 kcal/mol

reactant: ClCC[C:1]O[CH3:2]
product: ClCC[CH:1]1O[CH2:2]1
bonds: broken C2–H3; formed C1–C2, C1–H3
barrier: 35.6 kcal/mol
reaction energy: -45.1 kcal/mol

reactant: CO[C][CH2:1][CH2:2][Cl:3]
product: CO[C][CH:1]=[CH2:2].[ClH:3]
bonds: broken C1–H4, C2–Cl3; formed Cl3–H4
barrier: 60.5 kcal/mol
reaction energy: 8.4 kcal/mol